Loss of hydrogen cyanide, calculated (electronic energies, gas phase; products apart; closed-shell steps only)

(reaction energy, barrier; kcal/mol)
- C=CC1(N=C)C=CCC1 → C#N.C/C=C1\C=CCC1: -5.1 ± 0.6, 38.6 ± 0.7
- C=NN(CN)C(C)(C)Cl → C#N.CC(C)(Cl)NCN: -12.8 ± 0.6, 60.5 ± 0.6
- N=CC1C=CCP1F → C#N.FP1CC=CC1: 8.3 ± 0.6, 96.1 ± 0.8
- CSN(N)CCOC=N → C#N.CSN(N)CCO: 14.3 ± 0.6, 64.6 ± 0.6
- C=NC(=O)C1=C(F)C1 → C#N.O=C=C1CC1F: -7.8 ± 0.6, 44.2 ± 0.6
- C=CC1(N=C)C=CCC1 → C#N.C=CC1=CCCC1: -4.4 ± 0.6, 43.1 ± 0.7
- C=CCC#CC(CC)N=C → C#N.C=CCC=C=CCC: 2.5 ± 0.7, 43.4 ± 0.7
- CCNC1(C#N)CN1C → C#N.CCNC1=CN1C: 62.4 ± 0.7, 73.9 ± 0.6
- CCP(Br)/C(C)=C/C=N → C#N.C=C(C)P(Br)CC: 9.8 ± 0.6, 102.8 ± 0.7
- CC/C(C=N)=C/O → C#N.CC/C=C/O: 21.6 ± 0.5, 114.0 ± 2.1
- C=CC(S)(CC)N=C → C#N.C/C=C(/S)CC: -1.5 ± 0.6, 42.5 ± 0.6
- CC[C@@H](C)[C@](C)([SiH3])C=N → C#N.CC[C@@H](C)[C@H](C)[SiH3]: 9.4 ± 0.6, 98.8 ± 0.7